Calculated reactions (gas phase, no zero-point energy; from a machine-learned potential)

# C=CCSSC1(C)NO1

| product | barrier (eV) |
|---|---|
| C=CCSSNC(C)=O | 1.59 ± 0.09 |

# CSC1=NN=C=CC1

| product | barrier (eV) |
|---|---|
| C=CC#N.CSC#N | 0.18 ± 0.03 |